Calculated reaction energies (electronic energies, gas phase; relative to separate molecules; products apart, ions in contact; closed-shell steps only; machine-learned potential, ±0.03 eV)

# C=C(C)C[Si](C)(C)Cl.P

| product | reaction energy (eV) |
|---|---|
| CC(C)(P)C[Si](C)(C)Cl | -0.88 |
| CC(CP)C[Si](C)(C)Cl | -0.89 |

# C[Si](C)(C)Cl.P

| product | reaction energy (eV) |
|---|---|
| C.C[Si](C)(P)Cl | -0.23 |

# C[Si](C)(Cl)CS(C)(=O)=O.P

| product | reaction energy (eV) |
|---|---|
| C[Si](C)(P)CS(C)(=O)=O.Cl | 0.93 |
| C[Si](C)(Cl)CS(C)(=O)(O)P | 2.15 |
| C[Si](C)(Cl)C[SH](C)(=O)OP | 2.21 |
| CS(=O)(=O)P.C[Si](C)(C)Cl | 0.09 |

# C[Si](C)(Cl)CBr.O=P(O)(O)O

| product | reaction energy (eV) |
|---|---|
| C[Si](C)(CBr)O[P+](O)(O)O.[Cl-] | -0.50 |
| C[Si](C)(Cl)C(Br)P(O)(O)(O)O | 1.03 |
| CBr.C[Si](C)(Cl)OP(=O)(O)O | -1.24 |